Loss of ethylene, calculated (gas phase, electronic energies; closed-shell steps only)

barrier in kJ/mol
C/C=C/P(C)CC>>C=C.CC/C=P\C  228 ± 2
C/C=C/P(C)CC>>C=C.CC/C=P/C  231 ± 2
C=CC(=O)C(C)(C#N)CC>>C=C.C=CC(=O)C(C)=C=N  290 ± 3
CCC[C@@]1(C)N[C@@]1(C)CC>>C=C.CCC1(C)NC1(C)C  389 ± 9
C=CC(C)(O)OC(C)C>>C=C.CC(=O)OC(C)C  318 ± 2
O=[N+]([O-])OCCB(O)O>>C=C.O=[N+]([O-])OB(O)O  137 ± 3
CCN1OCCC1=N>>C=C.NC1=NOCC1  225 ± 2
O=[N+]([O-])OCC[SiH3]>>C=C.O=[N+]([O-])O[SiH3]  185 ± 2
C=C(ON)OCC>>C=C.CC(=O)ON  169 ± 2
C=C(ON)OCC>>C=C.C=C(O)ON  298 ± 2
CCOCN(CS)[SiH2]CO>>C=C.OC[SiH2]N(CO)CS  309 ± 3
O=CCCO[N+](=O)[O-]>>C=C.O=CO[N+](=O)[O-]  252 ± 2